Loss of nitrogen: 4 computed examples (electronic energies, gas phase; products apart; closed-shell steps only; ±0.7 kcal/mol)

reaction energy in kcal/mol
C[Si](C)(C)CC#CN=N>>C#CC[Si](C)(C)C.N#N  -58
CS[C@H]1N[C@@](Br)(N=N)CCO1>>CS[C@H]1N[C@H](Br)CCO1.N#N  -48
SC/N=N\S>>N#N.SCS  -59
[BH3-]N([N+]#N)C(=O)CCC(=O)O>>BNC(=O)CCC(=O)O.N#N  -92